Isomers by computed energy, kJ/mol (electronic energies, gas phase; best shapes found; ±2 kJ/mol)

C[C@H]1N=C[C@@H](O)S1  0
OC1CN=CCS1  28
O[C@@H]1CN2C[C@@H]2S1  90
CN1CC1SC=O  112
O=CCN1CC1S  138
OC1CN1CC=S  166
O/C=C/N1CC1S  178
C=NC[CH-]/[S+]=C/O  295

S[C@@H]1N=CN[C@H]1Cl  0
SC1=NCNC1Cl  16
ClC1NCN=CS1  35
Cl[C@@H]1NCN2S[C@@H]12  101

CC1(C)COC(N)O1  0
CC(C)(O)COC=N  16
CC(C)(CO)OC=N  19
C=C(C)COC(N)O  52
CC(C)(CO)O[C]N  115

O[SiH2]C1=CCC1  0
OC1=C[SiH2]CC1  1
O=C1CCC[SiH2]1  23
CCC1[SiH2]C1=O  189
O[C@@]12CC[C@@H]1[SiH2]2  216
[OH+]=C1CCC1[SiH2-]  280